[1,3] shift of a group, calculated (electronic energies, gas phase; closed-shell steps only; machine-learned potential)

(barrier, reaction energy; kcal/mol)
C=C(C)C1C[O+]1COC | C=C(C)C1COC[O+]1C | 6.0 ± 0.4 | -18.6 ± 0.4
C/C=C\C(C)(Cl)C(=S)Cl | C/C(=C\C(C)Cl)C(=S)Cl | 47.2 ± 2.1 | -8.8 ± 0.6
NC1(F)CC(F)=CO1 | N[C@@]1(F)C[C@@]1(F)C=O | 48.1 ± 0.6 | 18.7 ± 0.6
CCCOC#CN=O | CCCOC(=O)C#N | 48.5 ± 0.7 | -108.9 ± 0.6
O=CN1CCC1P | PC1CCN=CO1 | 70.5 ± 0.6 | -5.9 ± 0.5
NC[NH+]=C=NCCCl | C=N/C(CCl)=[NH+]\CN | 87.8 ± 0.6 | -5.8 ± 0.6